Computed reactions, easiest found (electronic energies, gas phase; relative to the pair in contact; ±0.5 kcal/mol)

reaction, barrier, reaction energy (kcal/mol)
C=O.C=[N+]([O-])[O-] -> O=[N+]([O-])CC[O-] | 3.1 | -3.0